Calculated reactions, lowest barriers found (gas phase, no zero-point energy; closed-shell steps only; ±1.5 kJ/mol)

CCCC1=COCC1C

| product | barrier (kJ/mol) | reaction energy (kJ/mol) |
|---|---|---|
| CCCC(C=O)=C(C)C | 280 | -16 |
| C=C(C)C(C=O)CCC | 286 | 6 |